Lowest calculated barriers found (electronic energies, gas phase; reactants and products apart; closed-shell steps only)

Reactant: CON1CC(C)=NSO1
Product: C=C(C)N=S.CON=O
Barrier: 161 ± 9 kJ/mol
Reaction energy: +97 ± 9 kJ/mol

Reactant: CON1CC(C)=NSO1
Product: COC1(C)C[N-]O[S+]=N1
Barrier: 176 ± 3 kJ/mol
Reaction energy: +33 ± 9 kJ/mol

Reactant: CON1CC(C)=NSO1
Product: CC1=NSON=C1.CO
Barrier: 232 ± 3 kJ/mol
Reaction energy: -56 ± 3 kJ/mol

Reactant: CON1CC(C)=NSO1
Product: C=C1CN(OC)OSN1
Barrier: 301 ± 3 kJ/mol
Reaction energy: +44 ± 3 kJ/mol

Reactant: CON1CC(C)=NSO1
Product: COS/N=C(/C)CN=O
Barrier: 346 ± 3 kJ/mol
Reaction energy: -26 ± 3 kJ/mol

Reactant: C#C/C(=C/C(C)=S)CO
Product: CC1=CC(CO)=C=CS1
Barrier: 209 ± 3 kJ/mol
Reaction energy: -6 ± 3 kJ/mol

Reactant: C#C/C(=C/C(C)=S)CO
Product: C=C=C=CC(C)=S.C=O
Barrier: 226 ± 3 kJ/mol
Reaction energy: +104 ± 3 kJ/mol

Reactant: C#C/C(=C/C(C)=S)CO
Product: C=C1OC/C1=C\C(C)=S
Barrier: 335 ± 3 kJ/mol
Reaction energy: -34 ± 3 kJ/mol

Reactant: C#C/C(=C/C(C)=S)CO
Product: C=C=C(CO)C1SC1=C
Barrier: 357 ± 3 kJ/mol
Reaction energy: +46 ± 3 kJ/mol

Reactant: C#C/C(=C/C(C)=S)CO
Product: CC(=S)CC1=C=COC1
Barrier: 429 ± 3 kJ/mol
Reaction energy: +106 ± 3 kJ/mol

Reactant: CCC(O)(F)CC
Product: CCC(=O)CC.F
Barrier: 168 ± 2 kJ/mol
Reaction energy: +36 ± 2 kJ/mol

Reactant: CCC(O)(F)CC
Product: C/C=C(\O)CC.F
Barrier: 218 ± 2 kJ/mol
Reaction energy: +83 ± 2 kJ/mol

Reactant: CCC(O)(F)CC
Product: C/C=C(/F)CC.O
Barrier: 322 ± 2 kJ/mol
Reaction energy: +96 ± 2 kJ/mol

Reactant: CCC(O)(F)CC
Product: CC.CCC(=O)F
Barrier: 359 ± 2 kJ/mol
Reaction energy: +21 ± 2 kJ/mol

Reactant: CCC(O)(F)CC
Product: C.CCC1(F)CO1
Barrier: 460 ± 2 kJ/mol
Reaction energy: +158 ± 2 kJ/mol

Reactant: CCC(O)(F)CC
Product: C=C(O)CC.CF
Barrier: 461 ± 2 kJ/mol
Reaction energy: +143 ± 2 kJ/mol

Reactant: CCC(=O)O/C=C\N
Product: CCC=O.N=CC=O
Barrier: 269 ± 2 kJ/mol
Reaction energy: +128 ± 2 kJ/mol

Reactant: N[C@H]1O[C@]12C[C@@]2(F)CO
Product: N[C@@H]1C[C@@](F)(CO)C1=O
Barrier: 76 ± 3 kJ/mol
Reaction energy: -134 ± 3 kJ/mol

Reactant: N[C@H]1O[C@]12C[C@@]2(F)CO
Product: F.N[C@H]1O[C@]12C/C2=C/O
Barrier: 297 ± 3 kJ/mol
Reaction energy: +83 ± 3 kJ/mol

Reactant: N[C@H]1O[C@]12C[C@@]2(F)CO
Product: N[C@@H](O)C1=C[C@@]1(F)CO
Barrier: 311 ± 3 kJ/mol
Reaction energy: -1 ± 3 kJ/mol

Reactant: C=C=C=C(C)S.C=NPCCN
Product: C=C=C(CNPCCN)C(C)=S
Barrier: 50 ± 4 kJ/mol
Reaction energy: -151 ± 4 kJ/mol

Reactant: C=C=C=C(C)S.C=NPCCN
Product: C=NP(CCN)C(C)=C=C(C)S
Barrier: 114 ± 9 kJ/mol
Reaction energy: -161 ± 4 kJ/mol

Reactant: C=CCC(C)(CC)NN
Product: C.C=CC/C(CC)=N\N
Barrier: 358 ± 9 kJ/mol
Reaction energy: +28 ± 3 kJ/mol

Reactant: C=CCC(C)(CC)NN
Product: C=CC.CC/C(C)=N\N
Barrier: 391 ± 3 kJ/mol
Reaction energy: +35 ± 3 kJ/mol

Reactant: C=CCC(C)(CC)NN
Product: C[C@H]1CC[C@](C)(NN)C1
Barrier: 393 ± 3 kJ/mol
Reaction energy: -74 ± 3 kJ/mol

Reactant: C=CCC(C)(CC)NN
Product: C=CC/C(C)=N/N.CC
Barrier: 432 ± 3 kJ/mol
Reaction energy: +32 ± 3 kJ/mol

Reactant: C/C(=C/[C@H](C)N)[C@@H](O)CN
Product: C/C(=C/O)CC(C)N.C=N
Barrier: 203 ± 3 kJ/mol
Reaction energy: +76 ± 3 kJ/mol

Reactant: C/C(=C/[C@H](C)N)[C@@H](O)CN
Product: C[C@H](N)C[C@@]1(C)O[C@H]1CN
Barrier: 311 ± 3 kJ/mol
Reaction energy: +33 ± 3 kJ/mol

Reactant: C/C(=C/[C@H](C)N)[C@@H](O)CN
Product: CC(/C=C\N)=C/C(C)N.O
Barrier: 343 ± 3 kJ/mol
Reaction energy: +34 ± 3 kJ/mol